[2,3] sigmatropic shift, calculated (electronic energies, gas phase; ±0.03 eV)

barrier, reaction energy in eV
- C=C1[C@@H](ON)[C@@]1(C)F → CC1(F)C=C1C[NH2+][O-]: 1.57, +0.77
- C=CC(N=C=O)[N+](=O)[O-] → C=C/C=N\C(=O)ON=O: 1.35, +0.13
- C=CC(N=C=O)[N+](=O)[O-] → O=C=N/C=C\CON=O: 1.80, -0.04
- C=CC(N=C=O)S(C)=O → CSOC/C=C/N=C=O: 0.92, +0.06